Addition, calculated (gas phase, electronic energies; relative to separate molecules; closed-shell steps only; ±3 kJ/mol)

barrier, reaction energy in kJ/mol
Br.O=C1C=C(O)C(=O)O1>>O=C1OC(O)(Br)C=C1O  121  +8
CC(=O)O.O=C1C=C(B(O)O)C(=O)O1>>CC(=O)O[C@@H]1C(=O)OC(=O)[C@H]1B(O)O  144  -28
CC1=CC(=O)OC1=O.Cl>>C[C@@H]1C(=O)OC(=O)[C@H]1Cl  223  -35
C=C(C)C1=CC(=O)OC1=O.Cl>>C=C(C)[C@@H]1C(=O)OC(=O)[C@H]1Cl  226  -22
BC.O=C1C=C(O)C(=O)O1>>CBOC1=CC(O)C(=O)O1  238  -131
O=C1C=C(F)C(=O)O1.c1ccoc1>>O=C1OC(O)=CC1(F)c1ccco1  333  -20